Isomers, calculated energies in eV (gas phase, no zero-point energy; best shapes found; ±0.02 eV)

C=NC[SiH2]SCCl < ClCSN1C[SiH2]C1 < ClCS[NH+]1C[SiH-]C1
0.00, 1.29, 2.83

---

C=C[C@@H](N)[C@H]1B[C@@H](F)CO1 < C=CC1[NH2+]C1[BH-]1OCC1F < C=C/C=C/BC(F)CON < C=C[C@@H]1CB1[C@@H](F)CON
0.00, 0.28, 1.33, 2.20

---

C#C/C(N)=C/S(C)=O ≈ C=C1O[S+]([CH2-])CC1=N < C#CC(=N)CS(C)=O < C#C/C([NH-])=C/[S+](C)O < C#C/C([NH-])=C\[S+](C)O < C#CC1(N)C[S+]([CH2-])O1 < C#CC(=N)C[S+]([CH2-])O < [CH2-][S+](C)OC=C=C=N
0.00, 0.00, 0.14, 0.76, 1.00, 1.34, 1.37, 1.58

---

CC1=C(Br)CCCO1 < CC1=C(Br)CC(C)O1 < CC(=O)[C@@]1(Br)C[C@H]1C < C=CC/C(Br)=C(/C)O < C=C(O)[C@@]1(Br)C[C@H]1C < C=C(O)[C@@]1(Br)C[C@@H]1C
0.00, 0.01, 0.30, 0.61, 0.84, 0.86